[1,3] hydrogen shift, calculated (gas phase, electronic energies; closed-shell steps only; machine-learned potential)

(reaction energy, barrier; kcal/mol)
NC(=C=O)C1CC1>>NC(C=O)=C1CC1  -4.9 ± 0.5  62.2 ± 0.6
O=NC1(CF)CN1>>[O-]NC1(CF)C=[NH+]1  +46.6 ± 2.1  66.3 ± 0.5
C#CC(C=O)CC>>C#C/C(=C/O)CC  +3.5 ± 0.3  68.2 ± 0.3
O=C1SCCC1=C=NO>>O=N/C=C1\CCSC1=O  -2.0 ± 0.6  62.6 ± 0.6
CSC(C)(C)C(O)=S>>CSC(C)(C)C(=O)S  -3.8 ± 0.6  27.3 ± 0.6
N#CC(=O)C1CO1>>N#C/C(O)=C1/CO1  +15.4 ± 0.5  73.5 ± 0.5
CC[C@H](C=O)[C@H](C)S>>CC/C(=C\O)C(C)S  +6.2 ± 0.6  71.6 ± 0.6
C=C(S)C1(C)CCCN=C1N>>C=C(S)C1(C)CCCNC1=N  +2.4 ± 0.8  46.2 ± 0.8
O=C(CF)C1CO1>>O/C(CF)=C1\CO1  +18.9 ± 0.5  73.2 ± 0.5
C[SiH2]CC(=S)N=C=O>>C[SiH2]/C=C(\S)N=C=O  +9.1 ± 0.6  56.3 ± 0.6